Calculated relative energies of isomers, kcal/mol (gas phase, electronic energies; best shapes found)

isomer,energy
NC1=CC(=C=O)C(=O)PC1,0.0
NC12CC(=C=O)C(=O)P1C2,2.3 ± 0.7
N=C1CPC(=O)C(=C=O)C1,2.5 ± 0.7
NC1=CC(=C=O)C(O)=PC1,6.7 ± 0.7
NC1(C=C=C=O)CP1C=O,44.8 ± 0.7
NC1=CPC(=O)[C@H]2C(=O)[C@H]12,45.9 ± 0.7

isomer,energy
C=CNC=S,0.0
C=C(N)C=S,2.5 ± 0.3
CC(=N)C=S,4.1 ± 0.4
C=C/N=C/S,10.1 ± 0.3
C=C1NC1S,36.3 ± 0.3